Calculated reaction energies (electronic energies, gas phase; reactants and products apart; closed-shell steps only; from a machine-learned potential, ±0.2 kcal/mol)

Start: COC.O=CO

| product | reaction energy (kcal/mol) |
|---|---|
| CO.COC=O | 0.5 |
| COC(O)OC | -1.0 |
| COCOCO | 3.5 |
| COCC(O)O | -3.3 |

---

Start: COCCOC

| product | reaction energy (kcal/mol) |
|---|---|
| C=COC.CO | 10.8 |
| C=O.CCOC | 6.9 |
| C.COCC=O | -0.4 |
| CO/C=C\OC.[H][H] | 34.5 |
| C=COC.C=O.[H][H] | 40.0 |
| C.C1COCO1 | -4.5 |